Loss of hydrogen sulfide: 6 computed examples (gas phase, electronic energies; products apart; closed-shell steps only; machine-learned potential, ±0.02 eV)

(reaction energy; eV)
S[C@@H]1CON2CCNS[C@@H]12 → C1=C2SNCCN2OC1.S: 0.76
CO[C@@H](F)[Si@@](C)(N)S → COC(F)[Si](C)=N.S: 3.01
CC/C(C)=C(\C)SS → C/C=C(/C)C(C)=S.S: 0.92
CC(C)C(S)(S)Cl → CC(C)=C(S)Cl.S: 0.64
C/C=C(\S)NC(C)C → CC=C=NC(C)C.S: 1.06
C#CCC(S)NC → C#CC/C=N/C.S: 0.72